Calculated reactions, lowest barriers found (gas phase, electronic energies; products apart; closed-shell steps only; from a machine-learned potential, ±3 kJ/mol)

**C=CN(C)C(O)=C=CO**

| product | reaction energy (kJ/mol) | barrier (kJ/mol) | kind |
|---|---|---|---|
| C#CC(=O)N(C)C=C.O | -25 | 104 | loss of water |
| C=CN(C)C(=O)/C=C/O | -160 | 124 | [1,3] hydrogen shift |
| C=CN(C)C#CC=O.O | 48 | 177 | loss of water |
| C/N=C\CC(O)C#CO | 59 | 220 | [3,3] sigmatropic shift |
| CN1CCC(C=O)=C1O | -227 | 245 |  |

* * *

**NOC1CCC(=O)C1**

| product | reaction energy (kJ/mol) | barrier (kJ/mol) | kind |
|---|---|---|---|
| O[C@]12CC[C@H](C1)ON2 | 15 | 198 |  |
| NOC1C=C(O)CC1 | 45 | 314 | [1,3] hydrogen shift |
| NOC1CC=C(O)C1 | 50 | 320 | [1,3] hydrogen shift |
| C=C(CCC=O)ON | 83 | 327 |  |